Calculated start, saddle point and product (electronic energies, gas phase; machine-learned potential, ±1.8 kJ/mol)

BrC1C=CCC1 → Br.C1=CCC=C1 (loss of hydrogen bromide)

Start (Å)
C 1.170 0.511 0.517
C 0.973 0.511 -0.804
C -0.360 -0.066 -1.142
C -1.105 -0.074 0.191
C -0.002 -0.066 1.260
Br -0.100 -1.909 -1.831
H 2.078 0.839 1.003
H 1.685 0.814 -1.556
H -0.891 0.421 -1.952
H -1.667 0.861 0.251
H -1.806 -0.898 0.280
H -0.282 0.518 2.135
H 0.235 -1.075 1.605

Saddle point (Å), 147 kJ/mol above the start
C 1.109 0.581 0.526
C 0.885 0.734 -0.848
C -0.402 0.320 -1.119
C -1.158 0.157 0.150
C -0.004 -0.073 1.120
Br 0.126 -2.561 -0.653
H 2.044 0.782 1.026
H 1.626 1.015 -1.577
H -0.838 0.220 -2.101
H -1.627 1.118 0.397
H -1.909 -0.623 0.128
H -0.152 -0.057 2.192
H 0.225 -1.224 0.720

Product (Å), 58 kJ/mol from the start
C 1.089 0.527 0.558
C 0.841 0.774 -0.864
C -0.480 0.656 -1.106
C -1.193 0.320 0.168
C -0.082 0.257 1.173
Br 0.366 -3.132 -0.338
H 2.060 0.562 1.029
H 1.605 1.002 -1.591
H -0.970 0.775 -2.059
H -1.933 1.079 0.435
H -1.733 -0.629 0.092
H -0.221 0.044 2.220
H 0.575 -1.848 0.242

Changing bonds at start, saddle and product (Å; atoms numbered as listed): C3-Br6 1.98, 2.97, 3.96; C5-H13 1.09, 1.24, 2.39; Br6-H13 3.55, 1.92, 1.43


[O-]/[O+]=C/Br → BrC1OO1 (ring closure (ring of 3))

Start (Å)
C -0.319 0.202 -0.124
O 0.905 -0.031 0.065
O 1.217 -0.677 1.223
Br -0.813 1.059 -1.676
H -1.049 -0.105 0.613

Saddle point (Å), 54 kJ/mol above the start
C -0.218 0.304 -0.024
O 1.020 0.273 0.206
O 0.913 -1.049 0.880
Br -0.820 0.874 -1.682
H -0.956 0.047 0.723

Product (Å), -122 kJ/mol from the start
C -0.146 0.119 0.135
O 1.145 0.442 0.438
O 0.646 -0.990 0.212
Br -0.806 0.616 -1.582
H -0.901 0.262 0.897

Changing bonds at start, saddle and product (Å; atoms numbered as listed): C1-O3 2.22, 1.98, 1.37


CC(=S)SSP(F)C1CC1 → C=C(S)SSP(F)C1CC1 ([1,3] hydrogen shift)

Start (Å)
C -0.389 -2.070 -2.664
C 0.199 -2.632 -1.414
S 1.364 -3.764 -1.343
S -0.368 -2.087 0.152
S -1.842 -0.680 -0.180
P -0.915 1.212 -0.213
F 0.048 1.083 -1.488
C 0.308 1.075 1.085
C 0.854 2.377 1.632
C -0.120 1.587 2.441
H -1.475 -2.167 -2.654
H 0.028 -2.591 -3.519
H -0.164 -1.005 -2.731
H 0.977 0.226 1.060
H 1.891 2.375 1.927
H 0.505 3.297 1.185
H -1.124 1.975 2.537
H 0.240 1.039 3.297

Saddle point (Å), 251 kJ/mol above the start
C -0.479 -1.946 -2.802
C 0.074 -2.238 -1.546
S 1.522 -3.145 -1.666
S -0.603 -2.034 0.027
S -2.006 -0.542 -0.203
P -0.959 1.289 -0.117
F 0.000 1.167 -1.388
C 0.239 0.999 1.178
C 0.867 2.228 1.800
C -0.161 1.459 2.561
H -1.537 -1.741 -2.911
H 0.533 -3.044 -3.012
H 0.170 -1.396 -3.475
H 0.855 0.112 1.104
H 1.901 2.139 2.094
H 0.582 3.193 1.407
H -1.138 1.907 2.678
H 0.158 0.840 3.384

Product (Å), 40 kJ/mol from the start
C 0.103 -1.397 -2.872
C 0.293 -2.173 -1.806
S 1.439 -3.516 -1.824
S -0.394 -1.966 -0.190
S -1.954 -0.656 -0.431
P -1.263 1.316 -0.142
F -0.398 1.580 -1.465
C 0.067 1.090 1.031
C 0.494 2.306 1.823
C -0.299 1.231 2.490
H -0.503 -0.506 -2.815
H 0.633 -4.405 -1.229
H 0.565 -1.660 -3.812
H 0.828 0.363 0.778
H 1.545 2.385 2.049
H -0.005 3.242 1.619
H -1.331 1.444 2.730
H 0.201 0.566 3.175

Bond lengths, start to saddle to product (Å; atoms in order): C1-H12 1.09, 1.51, 3.47; S3-H12 2.81, 1.67, 1.34